Isomers by computed energy, kJ/mol (gas phase, electronic energies; best shapes found; from a machine-learned potential, ±3 kJ/mol)

CC(O)Sc1ccco1 < C[C@@]1(O)S[C@@]12C=CCO2 < O[C@@H]1C[C@]2(C=CCO2)S1
0, 46, 59

---

CC1=C(CO)C(=O)CC1Cl < CC1=C(Cl)CC(=O)C1CO < CC1=C(CO)C(O)=CC1Cl < CC1=C(Cl)CC(O)=C1CO < CC1=C(CO)C(O)C=C1Cl < C/C(Cl)=C(/C)C(=C=O)CO
0, 21, 62, 67, 90, 121